Loss of ethanol: 6 computed examples (gas phase, no zero-point energy; products apart; closed-shell steps only; machine-learned potential, ±0.6 kcal/mol)

(reaction energy; kcal/mol)
- CCOC(C)(S)NN → C/C(S)=N\N.CCO: 7.5
- CCOC(C)(S)NN → CC(=S)NN.CCO: -1.4
- CCOC(C)(F)CN → C/C(F)=C\N.CCO: 26.3
- CCOC(C)(S)NN → C/C(S)=N/N.CCO: 4.0
- CCOC(C)(CC)C/C=C/Cl → C=C(CC)C/C=C/Cl.CCO: 18.3
- CCOC(O)(CC)N(C)N → CCC(=O)N(C)N.CCO: -2.6